Easiest reactions found, calculated (electronic energies, gas phase; products apart; ±0.6 kcal/mol)

reaction, reaction energy, barrier (kcal/mol)
C=CCC#CPCS>>C=CCC=C=P.C=S  29  39
C=CCC#CPCS>>C=CCC#C[PH2]1CS1  28  42
C=CCC#CPCS>>CC1CC1=C=PCS  11  42
C=CCC#CPCS>>C=CCC1C#[PH]CS1  29  43
C=CCC#CPCS>>SCPC1=CC=CC1  -32  65
C=CCC#CPCS>>C=C/C=C\C#[PH]CS  37  67
C=CCC#CPCS>>C#C.C=C=CPCS  42  74